Loss of ethanol, calculated reaction energy and barrier (gas phase, no zero-point energy; products apart; closed-shell steps only; ±0.6 kcal/mol)

reaction energy, barrier in kcal/mol
CCON(C)C(OC=O)SC | C=NC(OC=O)SC.CCO | -13 | 65
OCCC(O)F | CCO.O=CF | 10 | 91
C=CC(Cl)(ON)OCC | C=C=C(Cl)ON.CCO | 41 | 83
CCO[C@H](O)[C@@H](C)O | CC(O)C=O.CCO | 15 | 46
NC1(CCO)CC=C(CF)C1 | CCO.N=C1CC=C(CF)C1 | 17 | 103